Lowest calculated barriers found (gas phase, electronic energies; products apart; closed-shell steps only; machine-learned potential)

Reactions of CC(=N)SC1C=C1F

| product | reaction energy (kcal/mol) | barrier (kcal/mol) | kind |
|---|---|---|---|
| CC(=S)NC1(F)C=C1 | -17.6 ± 0.6 | 12.7 ± 0.6 | [3,3] sigmatropic shift |
| CC(=S)NC1C=C1F | -7.4 ± 0.6 | 31.8 ± 0.6 | [3,3] sigmatropic shift |


Reactions of CC[C@@](C)(OC)[C@@H]1CCN1

| product | reaction energy (kcal/mol) | barrier (kcal/mol) | kind |
|---|---|---|---|
| C=CC(C)(CC)OC.C=N | 14.6 ± 0.7 | 60.4 ± 2.1 | retro-[2+2] cycloaddition |
| C=C.CCC(C)(C=N)OC | 11.3 ± 0.7 | 64.7 ± 2.1 | retro-[2+2] cycloaddition |


Reactions of O=C(O)C(=O)CC1=CNS1

| product | reaction energy (kcal/mol) | barrier (kcal/mol) | kind |
|---|---|---|---|
| N=CC(=S)CC(=O)C(=O)O | -16.6 ± 0.7 | 25.6 ± 2.1 | ring opening |
| O=C1CC2(CNS2)OC1=O | -0.7 ± 0.7 | 44.9 ± 0.7 |  |
| [O-]C(/C=C1\C=[NH+]S1)=C(O)O | 45.8 ± 0.7 | 54.2 ± 0.7 | [1,4] hydrogen shift |
| O=C(O)C([O-])/C=C1\C=[NH+]S1 | 52.9 ± 0.7 | 54.5 ± 0.7 | [1,2] hydrogen shift |
| O=C(O)C(=O)CC1[C]NS1 | 32.4 ± 0.7 | 61.8 ± 0.7 | [1,2] hydrogen shift |
| O=C(O)C(=O)C=C=CNS | 12.7 ± 0.7 | 67.3 ± 0.7 |  |


Reactions of N1=C2PON2O1

| product | reaction energy (kcal/mol) | barrier (kcal/mol) | kind |
|---|---|---|---|
| O=NC1=NOP1 | -45.6 ± 2.0 | 6.9 ± 0.5 | ring opening |
| N#CPON=O | -95.2 ± 0.4 | 18.1 ± 2.1 |  |